Calculated barriers (gas phase, no zero-point energy; ±2 kJ/mol)

reactant: CB1OCCC1Cl
product: C=CCOB(C)Cl
barrier: 202 kJ/mol

reactant: CB1OCCC1Cl
product: C[BH-]1[O+]=CCC1Cl
barrier: 283 kJ/mol

reactant: CB1OCCC1Cl
product: CBOC/C=C/Cl
barrier: 305 kJ/mol

reactant: CB1OCCC1Cl
product: C=BOCCCCl
barrier: 353 kJ/mol

reactant: CB1OCCC1Cl
product: C=CC(Cl)B(C)O
barrier: 354 kJ/mol